Calculated reactions, lowest barriers found (electronic energies, gas phase; reactants and products apart)

From C=CCO.Oc1ccccc1

| product | barrier (kJ/mol) | reaction energy (kJ/mol) | kind |
|---|---|---|---|
| C[C@H](CO)[C@H]1C=CC=CC1=O | 147 ± 2 | -37 ± 2 | addition |
| O=C1C=CC=CC1CCCO | 157 ± 2 | -32 ± 2 | addition |
| C=CC(O)C1(O)C=CCC=C1 | 252 ± 9 | 39 ± 2 | addition |
| C=CCOC1(O)C=CC=CC1 | 256 ± 2 | 57 ± 2 | addition |
| C=CCOC1CC=CC=C1O | 288 ± 2 | 66 ± 2 | addition |

* * *

From CO.O=COO

| product | barrier (kJ/mol) | reaction energy (kJ/mol) | kind |
|---|---|---|---|
| COC(O)OO | 147 ± 1 | -17 ± 1 | addition |

* * *

From CC(Cl)(Cl)C(N)C=O

| product | barrier (kJ/mol) | reaction energy (kJ/mol) | kind |
|---|---|---|---|
| C=C(Cl)C(N)C=O.Cl | 222 ± 3 | 76 ± 2 | loss of hydrogen chloride |
| C/C(Cl)=C(\N)C=O.Cl | 222 ± 2 | 35 ± 2 | loss of hydrogen chloride |
| C=C(Cl)Cl.N/C=C\O | 256 ± 2 | 144 ± 2 |  |
| CC(Cl)(Cl)/C(N)=C\O | 299 ± 2 | 41 ± 2 | [1,3] hydrogen shift |
| CC(Cl)(Cl)C=N.[C-]#[O+].[H][H] | 312 ± 3 | 136 ± 2 |  |
| N[C@H]1[C@@H](O)CC1(Cl)Cl | 381 ± 2 | 45 ± 2 |  |
| CC(Cl)Cl.N=CC=O | 443 ± 3 | 94 ± 2 |  |

* * *

From C[C@]1(F)CS[C@]1(N)O

| product | barrier (kJ/mol) | reaction energy (kJ/mol) | kind |
|---|---|---|---|
| CC(F)(CS)C(N)=O | 75 ± 2 | -86 ± 2 |  |
| CC1(F)CSC1=O.N | 148 ± 2 | 16 ± 2 | loss of ammonia |
| CC(F)(CS)C(=N)O | 174 ± 2 | -30 ± 2 |  |
| CC1(F)CSC1=N.O | 247 ± 2 | 49 ± 2 | loss of water |
| C=C1CSC1(N)O.F | 271 ± 2 | 87 ± 2 | loss of hydrogen fluoride |
| CC(F)CSC(N)=O | 281 ± 2 | -87 ± 2 |  |

* * *

From C#CC1CC(O)=C1Cl

| product | barrier (kJ/mol) | reaction energy (kJ/mol) | kind |
|---|---|---|---|
| C#C/C=C(\Cl)C(=C)O | 132 ± 2 | -37 ± 2 | ring opening |
| C=C1[C@H]2CC(=O)[C@@]12Cl | 249 ± 2 | -30 ± 2 |  |
| C#C[C@H]1CC(=O)[C@H]1Cl | 296 ± 2 | -38 ± 2 |  |
| C#C[C@]12C[C@@]1(O)[C@@H]2Cl | 325 ± 2 | 105 ± 2 |  |
| C#CC(C)C(Cl)=C=O | 332 ± 3 | -8 ± 2 |  |

* * *

From NC(=O)CC(=S)OCCF

| product | barrier (kJ/mol) | reaction energy (kJ/mol) | kind |
|---|---|---|---|
| N=C(O)CC(=S)OCCF | 198 ± 3 | 46 ± 3 | [1,3] hydrogen shift |
| N/C(O)=C\C(=S)OCCF | 238 ± 3 | 42 ± 3 | [1,3] hydrogen shift |
| NC(=O)/C=C(\S)OCCF | 251 ± 3 | 35 ± 3 | [1,3] hydrogen shift |
| C=C=S.N=C=O.OCCF | 279 ± 3 | 198 ± 3 |  |
| NC(=O)C=C=S.OCCF | 298 ± 3 | 122 ± 3 |  |
| NC(=O)CC=S.O=CCF | 304 ± 3 | 102 ± 3 |  |